Computed reactions, easiest found (gas phase, no zero-point energy; reactants and products apart; closed-shell steps only)

**C[C@H]1C[C@@H]1[CH+]C(F)(F)F**

| product | barrier (kcal/mol) | reaction energy (kcal/mol) | kind |
|---|---|---|---|
| CC[CH+]/C=C/C(F)(F)F | 27.3 ± 0.6 | -0.4 ± 0.6 |  |

**CC1(S)OC(F)=CS1**

| product | barrier (kcal/mol) | reaction energy (kcal/mol) | kind |
|---|---|---|---|
| CC(=[SH+])S/C=C(\[O-])F | 24.8 ± 0.6 | 4.8 ± 0.6 | ring opening |
| CC(=S)O/C(F)=C\S | 36.9 ± 0.6 | 5.5 ± 0.6 |  |
| CC12OC(F)[CH-][S+]1S2 | 40.0 ± 0.6 | 20.5 ± 0.6 |  |

**CC1=CCONC1(C)ON**

| product | barrier (kcal/mol) | reaction energy (kcal/mol) | kind |
|---|---|---|---|
| CC1=CCON=C1C.NO | 47.3 ± 0.7 | 7.0 ± 0.7 |  |

**C[C@]12CC[C@@]1(C#N)O2**

| product | barrier (kcal/mol) | reaction energy (kcal/mol) | kind |
|---|---|---|---|
| CC1=[O+][C-](C#N)CC1 | 39.5 ± 2.1 | 13.8 ± 0.6 | ring opening |
| C=C1CCC1(O)C#N | 60.9 ± 0.6 | -7.0 ± 0.6 |  |
| CC1=CCC1(O)C#N | 64.8 ± 0.6 | -8.6 ± 0.6 |  |
| CC1(O)CC=C1C#N | 67.6 ± 0.6 | -11.9 ± 0.6 |  |

**CC1=NCC1F.CCC#CO**

| product | barrier (kcal/mol) | reaction energy (kcal/mol) | kind |
|---|---|---|---|
| CCC(=C=O)[C@]1(C)NC[C@H]1F | -0.1 ± 0.8 | -47.8 ± 0.8 | addition |

**C[C@H]1CC[C@H](O)N1**

| product | barrier (kcal/mol) | reaction energy (kcal/mol) | kind |
|---|---|---|---|
| CC(N)CCC=O | 39.4 ± 0.5 | 6.6 ± 0.5 |  |
| CC1CCC=N1.O | 48.8 ± 0.5 | 8.3 ± 0.5 | loss of water |
| CCC(C)NC=O | 76.9 ± 0.5 | -9.1 ± 0.5 |  |